Loss of ketene: 5 computed examples (electronic energies, gas phase; products apart; closed-shell steps only; from a machine-learned potential, ±0.6 kcal/mol)

(reaction energy, barrier; kcal/mol)
C=C(O)C(C)CCl → C=C=O.CCCCl: 16.9, 91.0
C=CN(C)CC(=C)O → C=C=O.C=CN(C)C: 19.1, 98.7
O=C1CC(O)(Cl)NO1 → C=C=O.O=C(Cl)NO: 31.2, 59.5
CC(O)(C#CC#CO)C=C=O → C=C=O.CC(=O)C#CC#CO: 9.4, 59.8
C#COC(=O)[C@H]1O[C@@]1(S)ON → C=C=O.NOC1(S)OC1=C=O: 19.8, 54.1